Isomers, calculated energies in kcal/mol (electronic energies, gas phase; best shapes found; ±0.6 kcal/mol)

CCNC(=O)PC  0.0
CCOP(C)C=N  11.3
CCOC(=N)PC  16.4
CCO/C(N)=P\C  25.7

C/N=C1\CCC(=S)C1SC#N  0.0
C/N=C1/C=C(SN=C=S)CC1  0.1
CN(N=C=S)C1=CC(=S)CC1  12.9

CCc1c[nH]cn1  0.0
CCC1=NCN=C1  14.2
CCc1c[nH][c-][nH+]1  26.4
C1N=C2CCC2N1  46.5

C=C(/N=C/CN)C(C)=O  0.0
CC(=O)C1=NC(CN)C1  3.2
C=C(O)C(=C)/N=C/CN  11.9
C/C([O-])=C(\C)[N+]#CCN  21.4
C=C([O-])C(=C)/[NH+]=C/CN  41.2
C=C(/N=[C-]/C[NH3+])C(C)=O  65.0

FC1(OC2CC2)OS1  0.0
C=CCSC(=O)OF  23.9
FOC(=S)OC1CC1  46.2

CC(=C=CO)CC#N  0.0
C=C=NC(O)C#CC  29.8
C=C=C1C(O)N1C=C  47.8
C#CN1/C(=C/C)C1O  52.9